Computed reactions, easiest found (gas phase, no zero-point energy; products apart; closed-shell steps only; machine-learned potential)

C[C@]1(O)N([SiH3])[C@]1(C)C=N
1. CC(=O)C(C)(C=N)N[SiH3]; activation energy 37.5 ± 0.6 kcal/mol, ΔE = -19.1 ± 0.6 kcal/mol
2. CC(=O)N([SiH3])C(C)C=N; activation energy 38.5 ± 0.7 kcal/mol, ΔE = -27.4 ± 0.6 kcal/mol
3. C[C@@H](C=N)[C@@](C)(O)N=[SiH2]; activation energy 62.9 ± 2.1 kcal/mol, ΔE = 6.2 ± 0.6 kcal/mol
4. C=C(C=N)C(C)(O)N[SiH3]; activation energy 65.0 ± 0.6 kcal/mol, ΔE = -11.5 ± 0.6 kcal/mol

CC(=[N+]=[N-])c1ccc(N)cc1
1. CC1=C2C=CC(N)=CC2N=N1; activation energy 34.4 ± 0.8 kcal/mol, ΔE = 16.1 ± 0.8 kcal/mol
2. CC(=[N+]=[N-])C1=CCC(=N)C=C1; activation energy 82.4 ± 0.8 kcal/mol, ΔE = 26.6 ± 0.8 kcal/mol

C[C@H]1C[C@@H](F)N[C@H](O)C1=O
1. C[C@H]1CC=N[C@H](O)C1=O.F; activation energy 42.6 ± 0.7 kcal/mol, ΔE = 15.7 ± 0.7 kcal/mol
2. C[C@@H](C[C@H](N)F)C(=O)C=O; activation energy 48.6 ± 0.7 kcal/mol, ΔE = 9.0 ± 0.7 kcal/mol
3. C[C@H]1C[C@@H](F)N=CC1=O.O; activation energy 62.1 ± 0.7 kcal/mol, ΔE = 14.9 ± 0.7 kcal/mol
4. C[C@H]1C[C@@H](F)N2[C@H](O)[C@]12O; activation energy 74.5 ± 0.7 kcal/mol, ΔE = 30.2 ± 0.7 kcal/mol
5. CC1=C(O)[C@@H](O)N[C@H](F)C1; activation energy 77.3 ± 0.7 kcal/mol, ΔE = 9.7 ± 0.7 kcal/mol

CC(N)(ON)N(O)CO
1. C=O.CC(N)(NO)ON; activation energy 46.6 ± 0.6 kcal/mol, ΔE = 19.2 ± 0.6 kcal/mol